Computed reactions, easiest found (gas phase, no zero-point energy; products apart; closed-shell steps only; from a machine-learned potential)

F[C@H]1N2COCC[C@]12SP

| product | reaction energy (kcal/mol) | barrier (kcal/mol) |
|---|---|---|
| FCC1(SP)CCOC=N1 | -25.5 ± 0.7 | 62.7 ± 0.7 |
| CN1[C@H](F)[C@]1(CC=O)SP | 5.4 ± 0.7 | 82.1 ± 0.7 |


C=C1COCC1CN

| product | reaction energy (kcal/mol) | barrier (kcal/mol) |
|---|---|---|
| C=N.CC1=CCOC1 | 20.1 ± 0.6 | 48.5 ± 0.6 |
| C=C(C)C(C=O)CN | -3.4 ± 0.6 | 75.0 ± 2.1 |
| C=C(CN)C(=C)CO | 6.6 ± 0.6 | 80.7 ± 0.6 |


CCCOC(O)OC

| product | reaction energy (kcal/mol) | barrier (kcal/mol) |
|---|---|---|
| CCCOC=O.CO | 1.8 ± 0.3 | 40.0 ± 0.3 |
| CCCO.COC=O | 1.7 ± 0.3 | 43.0 ± 0.3 |
| C=CC.COC(O)O | 14.7 ± 0.3 | 71.3 ± 0.3 |
| CCCOC.O=CO | 1.0 ± 0.3 | 73.0 ± 0.3 |
| CCC.COC(=O)O | -18.3 ± 0.3 | 94.8 ± 0.3 |
| C.CCCOC(=O)O | -23.4 ± 0.3 | 98.5 ± 0.3 |


CC(=O)CC#CSO

| product | reaction energy (kcal/mol) | barrier (kcal/mol) |
|---|---|---|
| CC(=O)C=C=C=S.O | -0.8 ± 0.6 | 54.8 ± 0.6 |
| CC(=O)CC(O)=C=S | -19.1 ± 0.6 | 56.4 ± 0.6 |
| Cc1ccc(SO)o1 | -31.4 ± 0.6 | 57.1 ± 0.6 |
| C/C(O)=C\C#CSO | 3.4 ± 0.6 | 59.9 ± 0.6 |
| C=C=C=S.CC(=O)O | -7.3 ± 0.6 | 62.4 ± 0.6 |
| C=C([O-])CC=C=[S+]O | 49.6 ± 2.1 | 62.5 ± 2.1 |
| CC1C=C=C(SO)O1 | 23.8 ± 0.6 | 65.6 ± 0.6 |
| C=C=CSO.C=C=O | 28.1 ± 0.6 | 68.6 ± 0.6 |
| C=C(O)CC#CSO | 10.9 ± 0.6 | 70.5 ± 0.6 |


CC(N)(N)[SH+]C1=C[N-]O1

| product | reaction energy (kcal/mol) | barrier (kcal/mol) |
|---|---|---|
| CC(=N)N.SC1C=NO1 | -39.0 ± 0.6 | 3.2 ± 0.6 |
| CC(N)(N)S[C]/C=N\O | -23.7 ± 0.6 | 22.5 ± 0.7 |
| C#N.CC(N)(N)S.[C-]#[O+] | -87.6 ± 0.6 | 23.1 ± 2.1 |
| CC(N)(N)SC1=CNO1 | -39.6 ± 0.6 | 42.2 ± 0.7 |


NNC(S)SC(=O)S

| product | reaction energy (kcal/mol) | barrier (kcal/mol) |
|---|---|---|
| NNC=S.OC(=S)S | 8.9 ± 0.6 | 18.5 ± 0.6 |
| N[NH2+]C([S-])SC(=O)S | 10.6 ± 0.6 | 27.9 ± 0.6 |
| NNC(S)S.O=C=S | -2.3 ± 0.6 | 40.4 ± 0.6 |